Lowest calculated barriers found (electronic energies, gas phase; relative to separate molecules; closed-shell steps only; machine-learned potential)

reactant: C=C(O)C(=O)Br.ClN1COC1
product: O/C(Br)=C(/O)CC1OCN1Cl
reaction energy: -12 ± 1 kcal/mol
barrier: 64 ± 1 kcal/mol

reactant: COCC1(C=O)SS1
product: COCC(C=O)=S=S
reaction energy: 8 ± 1 kcal/mol
barrier: 37 ± 2 kcal/mol

reactant: COCC1(C=O)SS1
product: COCC(=S)SC=O
reaction energy: 3 ± 1 kcal/mol
barrier: 55 ± 2 kcal/mol

reactant: COCC1(C=O)SS1
product: COCSC(=S)C=O
reaction energy: 3 ± 1 kcal/mol
barrier: 65 ± 2 kcal/mol